Easiest reactions found, calculated (electronic energies, gas phase; products apart; closed-shell steps only; machine-learned potential, ±0.7 kcal/mol)

CCC[C@H](SC)[C@@H]([SiH3])OC
- CCC/C=C(/[SiH3])OC.CS: Ea = 66.8 kcal/mol, ΔE = 16.5 kcal/mol